Loss of carbon monoxide, calculated (gas phase, no zero-point energy; products apart; closed-shell steps only; machine-learned potential, ±2 kJ/mol)

barrier, reaction energy in kJ/mol
O=C(F)CCCl → FCCCl.[C-]#[O+]: 401, +86
C#CCC(=O)F → C#CCF.[C-]#[O+]: 403, +89
O=C(F)CBr → FCBr.[C-]#[O+]: 411, +74
N#CCCC(=O)F → N#CCCF.[C-]#[O+]: 405, +86
C[C@H](F)C1=C2O[C@H]21 → C#CC(C)F.[C-]#[O+]: 118, -255
CC(C)(C)CC(=O)F → CC(C)(C)CF.[C-]#[O+]: 392, +83
O=C(F)CCl → FCCl.[C-]#[O+]: 406, +69
O=C(F)CC1CC1 → FCC1CC1.[C-]#[O+]: 379, +85
CC(C)CC(=O)F → CC(C)CF.[C-]#[O+]: 395, +86
O=C(F)CC(F)F → FCC(F)F.[C-]#[O+]: 407, +89
CC(=O)OCC(=O)F → CC(=O)OCF.[C-]#[O+]: 379, +60
COCCC(=O)F → COCCF.[C-]#[O+]: 400, +91